Calculated relative energies of isomers, kcal/mol (gas phase, no zero-point energy; best shapes found; from a machine-learned potential, ±0.6 kcal/mol)

| isomer | energy |
|---|---|
| CCC(Cl)/C(C)=N/C | 0 |
| CCC(Cl)/C(C)=N\C | 2 |
| CN[C@@]1(C)CC[C@@H]1Cl | 10 |
| C[NH2+][C@@]1(C)[CH-]C[C@@H]1Cl | 78 |

---

| isomer | energy |
|---|---|
| CCC1=NC=C(C)C1 | 0 |
| C=C1N[C][C@@H](C)[C@H]1C | 39 |
| C=C(CC)NC#CC | 41 |
| CCC1=[NH+][C-]=C(C)C1 | 53 |